Calculated relative energies of isomers, kcal/mol (gas phase, no zero-point energy; best shapes found; from a machine-learned potential)

C=NC1=C(C)C(C)=C=C1 < C=NC1=C=C(C)C(C)=C1 < C=NC1=C=CC(C)=C1C < C[C@]12C3=C=C[C@@]1(C)CN32
0.0, 0.5 ± 2.1, 1.6 ± 2.1, 47.7 ± 2.1

NC1=[NH+]C(=O)C(N)[BH-]1Cl < NC1=NC(=O)C([NH3+])[BH-]1Cl < N[C@H]1NC(=O)[C@@H](N)B1Cl < NC(=[NH2+])[BH-](Cl)C(N)=C=O
0.0, 3.3 ± 0.6, 9.7 ± 0.6, 21.9 ± 0.6